Isomers by computed energy, kJ/mol (gas phase, electronic energies; best shapes found; from a machine-learned potential, ±3 kJ/mol)

CO[C@]1(N)S[C@@H](C)CN1C  0
COC1(N)SCCCN1C  5
CO[C@]1(S)N[C@H](C)CN1C  17
C=CCN(C)C(N)(S)OC  88
C=CC[NH+](C)C(N)([S-])OC  124
C=CCN(C)C([NH3+])([S-])OC  163

---

CS[C@H]1C(=O)NC(=O)[C@H]1SC  0
CSCC(SC)C(=O)N=C=O  62
CS[C@H]1C(=O)N=C(O)[C@H]1SC  67

---

CC(C)[C@H]1C(=O)NC(=O)[C@H]1F  0
C[C@H]1C[C@]2(O)NC(=O)[C@H]1[C@@H]2F  45
CC(C)[C@H]1C(O)=NC(=O)[C@H]1F  66
CC(C)[C@H]1C(=O)N=C(O)[C@H]1F  68
CC(C)C1=C(O)NC(=O)C1F  96
CC(C)/C=C(\F)C(=O)NC=O  112

---

CNC#C/N=C/OC  0
CN=C=C=NCOC  63
C=[NH+]/[C-]=C/N=C/OC  99